Loss of isocyanic acid: 10 computed examples (gas phase, electronic energies; products apart; closed-shell steps only; from a machine-learned potential)

reaction energy in kJ/mol
NC(=O)N[N+](=O)[O-]>>N=C=O.N=[N+]([O-])O  108 ± 2
CC(=O)ONC(N)=O>>CC(=O)ON.N=C=O  76 ± 2
COCC(C)OC=N>>CCCOC.N=C=O  -30 ± 2
Cc1ccc(NC(N)=O)cc1>>CC1=CCC(=N)C=C1.N=C=O  195 ± 3
NC(=O)NC=O>>N=C=O.N=CO  136 ± 2
NC(=O)NCC(=O)O>>N=C=O.NCC(=O)O  99 ± 2
NC(=O)N[SiH3]>>N=C=O.N[SiH3]  97 ± 1
NC(=O)Nc1ccc(Cl)cc1>>N=C=O.Nc1ccc(Cl)cc1  83 ± 3
NC(=O)Nc1ccc(F)cc1>>N=C1C=CC(F)=CC1.N=C=O  198 ± 3
NC(=O)NC1CC1>>CCC=N.N=C=O  46 ± 2